Computed reactant, transition state and product (gas phase, electronic energies; ±0.6 kcal/mol)

C=C(CC)N(N)CC → C=C.C=C(CC)NN (loss of ethylene)

22
reactant, positions in Å
C 0.3 1.3 -1.2
C 0.4 0.1 -0.6
C 1.3 -1.0 -1.1
C 2.2 -0.6 -2.3
N -0.3 -0.2 0.6
N -0.8 -1.5 0.7
C -1.1 0.9 1.2
C -1.6 0.6 2.6
H 0.9 1.5 -2.1
H -0.4 2.1 -0.9
H 0.7 -1.9 -1.3
H 1.9 -1.3 -0.2
H 2.8 0.2 -2.0
H 1.6 -0.4 -3.1
H 2.8 -1.5 -2.5
H -1.8 -1.4 0.3
H -0.8 -1.8 1.6
H -2.0 1.0 0.5
H -0.6 1.8 1.2
H -2.2 -0.3 2.6
H -2.1 1.4 3.0
H -0.7 0.4 3.2

22
transition state, 72.2 kcal/mol above the reactant
C 0.1 1.2 -1.4
C 0.3 0.1 -0.6
C 1.5 -0.9 -0.7
C 2.4 -0.6 -1.8
N -0.6 -0.2 0.5
N -1.3 -1.4 0.3
C -1.4 0.9 1.1
C -1.4 0.5 2.6
H 0.8 1.4 -2.2
H -0.7 1.8 -1.2
H 1.0 -1.9 -0.8
H 2.0 -0.9 0.3
H 2.9 0.4 -1.7
H 1.9 -0.7 -2.8
H 3.2 -1.4 -1.8
H -2.1 -1.1 -0.3
H -1.6 -1.6 1.2
H -2.4 0.9 0.6
H -0.9 1.9 1.0
H -2.3 -0.0 2.9
H -1.1 1.2 3.3
H -0.2 -0.3 1.6

22
product, 16.0 kcal/mol relative to the reactant
C -0.4 0.1 -1.4
C 0.5 -0.6 -0.7
C 2.0 -0.5 -0.8
C 2.4 0.5 -1.9
N 0.1 -1.3 0.5
N -1.2 -1.8 0.6
C -1.7 1.4 1.7
C -2.1 0.9 2.9
H -0.1 0.7 -2.3
H -1.5 -0.0 -1.3
H 2.3 -1.5 -1.1
H 2.4 -0.2 0.1
H 2.1 1.5 -1.6
H 2.1 0.2 -2.9
H 3.5 0.5 -1.9
H -1.6 -2.0 -0.4
H -1.8 -1.1 0.9
H -2.4 2.1 1.1
H -0.7 1.2 1.3
H -3.1 1.1 3.3
H -1.4 0.2 3.4
H 0.8 -2.0 0.7

Changing bonds at start, saddle and product (Å; atoms numbered as listed): N5–C7 1.45, 1.55, 3.49; C8–H22 1.09, 1.75, 4.62; N5–H22 2.69, 1.15, 1.01